Calculated reactions, lowest barriers found (gas phase, electronic energies; products apart; closed-shell steps only; from a machine-learned potential, ±1.2 kcal/mol)

reactant: CC(=O)NCC(=S)OCc1ccc(C#N)cc1
product: CC(=O)NC=C=S.N#Cc1ccc(CO)cc1
barrier: 76.8 kcal/mol
reaction energy: 39.2 kcal/mol